Calculated start, saddle point and product (gas phase, electronic energies; machine-learned potential, ±3 kJ/mol)

COC(=O)/C=C\F.O=[N+]=O → CO[N+](=O)[O-].[O+]#C/C=C\F (substitution at oxygen)

Reactant (Å):
C -0.29 0.40 -2.77
C -0.62 -0.00 -1.53
C 0.37 -0.49 -0.56
O 1.47 -0.91 -0.78
O -0.13 -0.41 0.73
C 0.69 -1.12 1.69
F 0.94 0.45 -3.19
H -1.02 0.71 -3.50
H -1.66 -0.04 -1.27
H 0.88 -2.13 1.34
H 1.64 -0.61 1.83
H 0.11 -1.15 2.61
O -0.41 1.54 2.58
N -0.94 1.71 1.61
O -1.50 1.97 0.67

Transition state (Å), 18 kJ/mol above it:
C -0.29 0.33 -2.91
C -0.58 0.11 -1.61
C 0.50 -0.14 -0.72
O 1.63 -0.31 -0.62
O -0.34 -0.31 0.89
C 0.46 -1.10 1.79
F 0.93 0.31 -3.36
H -1.05 0.53 -3.66
H -1.59 0.13 -1.25
H 0.51 -2.08 1.34
H 1.46 -0.67 1.90
H -0.05 -1.15 2.75
O -0.18 1.29 2.61
N -0.63 1.18 1.54
O -1.27 1.81 0.78

Product (Å), at -23 kJ/mol:
C -0.92 1.39 -3.42
C -0.73 1.19 -2.10
C 0.25 0.26 -1.73
O 1.07 -0.49 -1.58
O 0.64 -0.91 1.44
C 0.95 -1.61 2.67
F -0.22 0.74 -4.31
H -1.65 2.08 -3.82
H -1.29 1.68 -1.33
H 1.71 -2.31 2.38
H 1.32 -0.90 3.41
H 0.06 -2.12 3.04
O -0.80 0.24 2.67
N -0.32 0.05 1.60
O -0.58 0.63 0.55

Changing bonds at start, saddle and product (Å; atoms numbered as listed): C3–O5 1.39, 1.83, 3.40; O5–N14 2.44, 1.64, 1.37


COC(=O)/C=C/C(C)C.[CH2-]C#N → CO/C([O-])=C/C(CC#N)C(C)C (addition)

Reactant (Å):
C 0.21 0.53 -0.18
C 1.43 0.35 0.36
C 2.58 1.13 -0.09
O 2.59 2.02 -0.91
O 3.71 0.74 0.55
C 4.88 1.46 0.16
C -1.04 -0.19 0.19
C -2.13 0.82 0.54
C -0.87 -1.21 1.30
H 0.13 1.28 -0.96
H 1.61 -0.38 1.14
H 5.69 1.02 0.72
H 5.05 1.36 -0.91
H 4.77 2.51 0.39
H -1.40 -0.71 -0.71
H -3.06 0.29 0.71
H -1.86 1.39 1.43
H -2.28 1.53 -0.28
H -0.55 -0.73 2.23
H -1.82 -1.71 1.47
H -0.13 -1.97 1.04
C -3.21 -1.87 -2.10
C -3.72 -2.03 -0.82
N -4.07 -2.11 0.31
H -3.80 -1.25 -2.77
H -2.75 -2.74 -2.55

Transition state (Å), 19 kJ/mol above it:
C -0.45 0.24 -0.06
C 0.86 0.08 0.30
C 1.90 0.79 -0.38
O 1.80 1.61 -1.27
O 3.15 0.42 0.10
C 4.22 1.11 -0.53
C -1.62 -0.26 0.75
C -2.41 0.94 1.26
C -1.21 -1.17 1.90
H -0.66 1.03 -0.77
H 1.16 -0.65 1.04
H 5.12 0.72 -0.07
H 4.23 0.92 -1.60
H 4.14 2.18 -0.38
H -2.28 -0.83 0.09
H -3.28 0.61 1.82
H -1.79 1.56 1.92
H -2.75 1.56 0.43
H -0.58 -0.64 2.62
H -2.10 -1.52 2.43
H -0.67 -2.04 1.55
C -0.88 -1.07 -2.18
C -2.05 -1.80 -1.99
N -3.05 -2.35 -1.69
H -0.91 -0.29 -2.93
H 0.05 -1.62 -2.11

Product (Å), at -101 kJ/mol:
C -0.66 -0.08 -0.30
C 0.70 0.28 0.21
C 1.60 0.87 -0.65
O 1.45 1.14 -1.87
O 2.85 1.16 -0.06
C 3.72 1.89 -0.89
C -1.64 -0.50 0.80
C -1.90 0.67 1.75
C -1.19 -1.73 1.59
H -1.10 0.78 -0.81
H 0.98 0.11 1.24
H 4.66 1.97 -0.35
H 3.89 1.39 -1.84
H 3.34 2.89 -1.10
H -2.59 -0.75 0.31
H -2.67 0.41 2.48
H -0.99 0.94 2.27
H -2.24 1.54 1.19
H -0.25 -1.53 2.11
H -1.95 -1.99 2.33
H -1.04 -2.59 0.94
C -0.52 -1.16 -1.40
C -1.79 -1.53 -2.04
N -2.81 -1.81 -2.51
H 0.16 -0.75 -2.15
H -0.07 -2.07 -0.99

Bond lengths, start to saddle to product (Å; atoms in order): C1–C22 4.60, 2.53, 1.55


CC[C@H](CF)[C@H](C)OC → C=C(CC)C(C)OC.F (loss of hydrogen fluoride)

Reactant (Å):
C 0.05 2.07 1.39
C -0.87 0.87 1.50
C -0.35 -0.41 0.85
C 0.87 -0.95 1.56
F 0.59 -1.11 2.92
C -0.04 -0.26 -0.64
C -1.21 0.29 -1.43
O 0.34 -1.55 -1.10
C 1.04 -1.54 -2.32
H -0.38 2.93 1.90
H 0.23 2.36 0.36
H 1.02 1.88 1.86
H -1.06 0.65 2.55
H -1.85 1.12 1.07
H -1.13 -1.17 0.92
H 1.16 -1.92 1.17
H 1.72 -0.26 1.48
H 0.83 0.41 -0.76
H -2.09 -0.33 -1.26
H -1.00 0.29 -2.50
H -1.44 1.31 -1.14
H 1.93 -0.90 -2.26
H 0.42 -1.19 -3.15
H 1.35 -2.56 -2.52

Transition state (Å), 264 kJ/mol above it:
C 0.29 2.36 1.14
C -0.60 1.17 1.44
C -0.09 -0.13 0.85
C 0.71 -0.96 1.64
F -0.73 -2.14 2.13
C 0.03 -0.21 -0.67
C -1.28 0.12 -1.36
O 0.48 -1.52 -0.99
C 1.05 -1.62 -2.27
H -0.09 3.26 1.63
H 0.35 2.57 0.07
H 1.31 2.19 1.50
H -0.69 1.03 2.52
H -1.61 1.37 1.08
H -0.83 -1.11 1.28
H 1.29 -1.75 1.18
H 0.89 -0.73 2.68
H 0.80 0.50 -1.00
H -2.06 -0.56 -1.02
H -1.18 0.02 -2.44
H -1.58 1.15 -1.15
H 1.90 -0.93 -2.38
H 0.33 -1.42 -3.06
H 1.41 -2.64 -2.38

Product (Å), at +24 kJ/mol:
C 0.28 2.46 1.00
C -0.42 1.18 1.47
C 0.18 -0.07 0.89
C 0.70 -1.02 1.67
F -2.25 -1.90 1.52
C 0.21 -0.19 -0.62
C -1.17 0.03 -1.23
O 0.72 -1.46 -0.96
C 1.26 -1.51 -2.26
H -0.16 3.33 1.49
H 0.18 2.61 -0.07
H 1.34 2.43 1.25
H -0.37 1.12 2.55
H -1.48 1.23 1.21
H -1.36 -1.62 1.49
H 1.14 -1.91 1.25
H 0.69 -0.91 2.75
H 0.89 0.58 -1.00
H -1.89 -0.67 -0.81
H -1.13 -0.11 -2.31
H -1.52 1.05 -1.05
H 2.08 -0.79 -2.37
H 0.51 -1.32 -3.03
H 1.66 -2.51 -2.40

Changing bonds at start, saddle and product (Å; atoms numbered as listed): C3–H15 1.09, 1.30, 2.27; C4–F5 1.39, 1.93, 3.08; F5–H15 2.64, 1.34, 0.93